Computed reactions and their energies (gas phase, no zero-point energy; products apart; closed-shell steps only; ±2 kJ/mol)

reaction, reaction energy (kJ/mol)
CNC1=NC(C)NSC1>>C/N=C1\CSNC(C)N1,13
CNC1=NC(C)NSC1>>CN/C(C=S)=N/C(C)N,39
CNC1=NC(C)NSC1>>C/C=N/SCC(=N)NC,31
CNC1=NC(C)NSC1>>C=CNSCC(=N)NC,62
CNC1=NC(C)NSC1>>CN/C(CS)=N/C(C)=N,-23
CC(C=O)C(=O)S>>C/C=C/O.O=C=S,2
CC(C=O)C(=O)S>>C/C=C\O.O=C=S,1
CC(C=O)C(=O)S>>CC(C=O)C(O)=S,10
CC(C=O)C(=O)S>>C/C(C=O)=C(/O)S,5
CC(C=O)C(=O)S>>CC(=C=O)C=O.S,92
CC[C@@]1(C)[C@H](F)[C@H]1S>>CCC(C)(C=S)CF,-35
CC[C@@]1(C)[C@H](F)[C@H]1S>>C=C(CC)C(F)CS,-37
CC[C@@]1(C)[C@H](F)[C@H]1S>>CCC1(C)C=C1S.F,132
CN(C)C(=O)[BH-]1C[NH2+]1>>C=NC.NC[BH2-]C#[O+],194